[1,5] shift of a group, calculated barrier (gas phase, no zero-point energy; closed-shell steps only)

barrier in eV
N=C(S)/C=C(/CS)CBr | C=C(/C=C(/S)NBr)CS | 1.93 ± 0.03
CC1(BO)COCNO1 | C=[NH+]OC1(C)CO[BH-]1O | 2.01 ± 0.03
C[Si]1(C)SC1C(Br)=C=O | C[Si]1(C)[O+]=C=C(Br)C1[S-] | 2.29 ± 0.09
C=C1C(O)=CNC1C | CC1C/C1=C(\O)C=N | 2.72 ± 0.09
O=CC#CC1PCCS1 | C1=C=CSCCPOC=1 | 2.87 ± 0.09
CSCN(C=O)COC(C)=O | CO/C=[N+](\C[S-])COC(C)=O | 3.63 ± 0.04